Loss of hydrogen: 12 computed examples (gas phase, electronic energies; products apart; closed-shell steps only)

(reaction energy; kcal/mol)
OC(F)S | OC(F)=S.[H][H] | 21.1 ± 0.3
[BH3-]/[O+]=C(\C)OC(=O)CN | BOC(=C)OC(=O)CN.[H][H] | 6.5 ± 0.6
CC(=N)OCO | CC(=N)OC=O.[H][H] | 22.3 ± 0.4
CC#CNC[SiH3] | C=C=C=NC[SiH3].[H][H] | 36.0 ± 0.4
C/C(N)=C(/C)OC(C)O | C=C(OC(C)O)C(C)=N.[H][H] | 28.0 ± 0.6
CC(C)C(O)S | CC(C)C(=O)S.[H][H] | 15.8 ± 0.4
C=C(C)C(O)S | C=C(C)C(O)=S.[H][H] | 15.9 ± 0.4
CC(C)(C)C(O)S | CC(C)(C)C(O)=S.[H][H] | 18.1 ± 0.5
C/C(N)=C(\O)CCS | C=C(N)C(=O)CCS.[H][H] | 20.0 ± 0.6
OC(O)S | O=C(O)S.[H][H] | 5.8 ± 0.3
N=C(CCl)OCN | N=COC(=N)CCl.[H][H] | 32.9 ± 0.5
OC(S)Br | OC(=S)Br.[H][H] | 23.1 ± 0.3